Computed reactions, easiest found (electronic energies, gas phase; products apart; closed-shell steps only)

{"reactant": "CPc1ccncc1", "reactions_kj_mol": [{"product": "C/P=C1\\C=CN=CC1", "barrier": 296, "reaction_energy": 110, "error": 2, "type": "hydrogen shift"}, {"product": "CP=c1cc[nH]cc1", "barrier": 366, "reaction_energy": 53, "error": 2, "type": "[1,5] hydrogen shift"}, {"product": "C=[PH+]C1=CC[N-]C=C1", "barrier": 422, "reaction_energy": 321, "error": 9, "type": "[1,5] hydrogen shift"}]}

---

{"reactant": "C=C(F)C(NC)OC", "reactions_kj_mol": [{"product": "C=O.CN/C=C(/C)F", "barrier": 185, "reaction_energy": 38, "error": 2, "type": "loss of formaldehyde"}, {"product": "C=O.CN/C=C(\\C)F", "barrier": 206, "reaction_energy": 51, "error": 2, "type": "loss of formaldehyde"}, {"product": "CN[C@H]1C[C@]1(F)OC", "barrier": 235, "reaction_energy": 37, "error": 2}, {"product": "C=C(F)/C=N\\C.CO", "barrier": 258, "reaction_energy": 68, "error": 2, "type": "loss of methanol"}, {"product": "C=C(F)C=O.CNC", "barrier": 292, "reaction_energy": 42, "error": 2, "type": "loss of dimethylamine"}, {"product": "C=C=C(NC)OC.F", "barrier": 354, "reaction_energy": 99, "error": 2, "type": "loss of hydrogen fluoride"}, {"product": "C=C(F)C=N.COC", "barrier": 385, "reaction_energy": 69, "error": 2}]}

---

{"reactant": "CON1COC=C1CO", "reactions_kj_mol": [{"product": "C=O.OCC1=NCOC1", "barrier": 92, "reaction_energy": -116, "error": 3, "type": "loss of formaldehyde"}, {"product": "COC1OCN=C1CO", "barrier": 133, "reaction_energy": -192, "error": 9, "type": "[1,3] shift of a group"}]}

---

{"reactant": "S=C=CC1(S)N=CSN1", "reactions_kj_mol": [{"product": "S.S=C=Cc1ncsn1", "barrier": 114, "reaction_energy": -62, "error": 3, "type": "loss of hydrogen sulfide"}, {"product": "C#CS.Sc1ncsn1", "barrier": 129, "reaction_energy": 37, "error": 3}, {"product": "NS/C=N\\C(=S)C=C=S", "barrier": 137, "reaction_energy": -8, "error": 3}, {"product": "S=C=CC1([S-])NSC=[NH+]1", "barrier": 149, "reaction_energy": 91, "error": 3, "type": "[1,3] hydrogen shift"}, {"product": "S=C[C@H]1S[C@@]12N=CSN2", "barrier": 185, "reaction_energy": -19, "error": 9}, {"product": "S=C1CC2(N=CSN2)S1", "barrier": 223, "reaction_energy": -72, "error": 3}]}

---

{"reactant": "C[S+]=C=C([O-])NS", "reactions_kj_mol": [{"product": "CSC1SNC1=O", "barrier": 43, "reaction_energy": -163, "error": 2}, {"product": "C/[S+]=C/C([O-])=N/S", "barrier": 132, "reaction_energy": -47, "error": 9, "type": "[1,3] hydrogen shift"}]}

---

{"reactant": "S=C1CC2C=C1OC2", "reactions_kj_mol": [{"product": "C=C1SC12C=CCO2", "barrier": 121, "reaction_energy": -244, "error": 9, "type": "[3,3] sigmatropic shift"}, {"product": "[S-]C1=C2CC(C=[O+]2)C1", "barrier": 178, "reaction_energy": 3, "error": 9, "type": "hydrogen shift"}]}

---

{"reactant": "C=C(C)PCF", "reactions_kj_mol": [{"product": "CC1CP1CF", "barrier": 225, "reaction_energy": -9, "error": 9}, {"product": "C=PC(=C)C.F", "barrier": 232, "reaction_energy": 27, "error": 2, "type": "loss of hydrogen fluoride"}, {"product": "C=C(C)CPF", "barrier": 274, "reaction_energy": -107, "error": 2}, {"product": "CC(C)=PCF", "barrier": 293, "reaction_energy": -2, "error": 2, "type": "[1,3] hydrogen shift"}, {"product": "CC1(CF)CP1", "barrier": 308, "reaction_energy": -23, "error": 2}, {"product": "C=C(C)F.C=P", "barrier": 335, "reaction_energy": 87, "error": 2}, {"product": "C.C=C=PCF", "barrier": 420, "reaction_energy": 125, "error": 9, "type": "loss of methane"}]}

---

{"reactant": "COCCPC(C)C", "reactions_kj_mol": [{"product": "C=COC.CC(C)P", "barrier": 310, "reaction_energy": 93, "error": 2}, {"product": "C=PC(C)C.COC", "barrier": 330, "reaction_energy": 107, "error": 2}, {"product": "C.C/C=P\\CCOC", "barrier": 375, "reaction_energy": 81, "error": 9, "type": "loss of methane"}, {"product": "C.C/C=P/CCOC", "barrier": 378, "reaction_energy": 79, "error": 9, "type": "loss of methane"}, {"product": "COC(C)PC(C)C", "barrier": 460, "reaction_energy": 1, "error": 9}]}